Computed reactions, easiest found (gas phase, no zero-point energy; reactants and products apart; closed-shell steps only)

Reactions of C/[NH+]=C\[BH-](C)Cl.CCC#CCC

| product | barrier (kcal/mol) | reaction energy (kcal/mol) | kind |
|---|---|---|---|
| CC/C=C(/CC)C[BH-](Cl)/C=[NH+]\C | 74.2 ± 0.8 | -33.7 ± 0.8 | addition |

Reactions of C#CCS.c1ccoc1

| product | barrier (kcal/mol) | reaction energy (kcal/mol) | kind |
|---|---|---|---|
| SCC1=C[C@H]2C=C[C@@H]1O2 | 26.4 ± 0.6 | -14.6 ± 0.6 | [4+2] cycloaddition |
| C#CCSC1C=CCO1 | 38.4 ± 0.6 | -5.0 ± 0.6 | addition |
| SC=C=CC1C=COC1 | 42.1 ± 0.6 | -8.3 ± 0.6 | addition |
| C#CCSC1CC=CO1 | 50.1 ± 0.6 | -5.0 ± 0.6 | addition |

Reactions of C=C/C=C/OC.SCS

| product | barrier (kcal/mol) | reaction energy (kcal/mol) | kind |
|---|---|---|---|
| COC/C=C\CSCS | 39.9 ± 0.6 | -13.0 ± 0.6 | addition |
| C=CC(COC)SCS | 51.0 ± 2.1 | -14.5 ± 0.6 | addition |
| CO/C=C/C(C)C(S)S | 51.7 ± 2.1 | -21.0 ± 0.6 | addition |
| CO/C=C/CCSCS | 54.8 ± 0.6 | -18.0 ± 0.6 | addition |

Reactions of C/C=C(/CC)C(F)CC

| product | barrier (kcal/mol) | reaction energy (kcal/mol) | kind |
|---|---|---|---|
| C=C/C(=C/CC)CC.F | 57.7 ± 0.7 | 11.7 ± 0.6 | loss of hydrogen fluoride |
| C=C.CCC(=CF)CC | 62.2 ± 0.6 | 28.3 ± 0.6 | loss of ethylene |
| C=C/C(=C/F)CC.CC | 77.1 ± 0.7 | 22.3 ± 0.6 | loss of ethane |
| CCC1(CC)CCC1F | 99.4 ± 0.6 | 3.2 ± 0.6 |  |
| CC[C@H]1[C@@H](C)CC[C@@H]1F | 106.6 ± 0.6 | -14.5 ± 0.6 |  |